Ring closure (ring of 5): 6 computed examples (gas phase, no zero-point energy; machine-learned potential, ±0.6 kcal/mol)

(barrier, reaction energy; kcal/mol)
- CC(=O)OC#CC(C)O → Cc1oc(C(C)O)[c-][o+]1: 28.9, 20.1
- C=CNC#CC(C)=S → CC(=S)C1=[C-][NH+]=CC1: 41.5, 8.0
- C#CN(C=O)C(=C)CC → CCC1=[N+](C=O)[C-]=CC1: 47.8, 16.5
- C=C=CNCN → C=C1[CH-]NC[NH2+]1: 36.6, 33.8
- C/C([O-])=C/C(=O)COc1ccccc1 → CC(=O)C1C(=O)COC12C=C[CH-]C=C2: 38.7, 35.1
- C#CSC(=S)PO → O[PH]1=C[C]SC1=S: 17.9, 10.9